Computed reactions and their energies (electronic energies, gas phase; reactants and products apart; closed-shell steps only)

product, reaction energy (kcal/mol)

Reactions of CC12O[S+]1[C-]2C(Br)Br.NNC(N)=S
C[C@]1(NC(=S)NN)OS[C@@H]1C(Br)Br	-18.7 ± 0.9
C=C1OS[C@]1(C(Br)Br)[C@](N)(S)NN	18.4 ± 0.9
C/C(S/C(N)=N/N)=C(\SO)C(Br)Br	-15.4 ± 0.9

Reactions of ClP1OO1.OC=C=C(O)Cl
OC=C=C(Cl)OP(Cl)OO	-20.3 ± 0.7

Reactions of C=CC[C@H](O)[C@H](O)CF
C=CC.O=CC(O)CF	16.8 ± 0.6  (loss of propene)
C[C@H]1C[C@H](O)[C@@H](CF)O1	-10.3 ± 0.6
C=C/C=C/C(O)CF.O	11.8 ± 0.6  (loss of water)
O[C@H]1CCCO[C@@H]1CF	-9.8 ± 0.6
C=CC/C=C(\O)CF.O	12.7 ± 0.6  (loss of water)
O[C@H](CF)[C@@H]1CCCO1	-7.9 ± 0.6
C=CC/C(O)=C/CF.O	10.9 ± 0.6  (loss of water)
C=CCC=O.OCCF	19.4 ± 0.6
C=CCCO.O=CCF	22.2 ± 0.6

Reactions of CCC(C)C(=O)OF
CCC(C)OC(=O)F	-83.4 ± 0.6

Reactions of CC1C2=C1NC2.FC1=C(S)C1
C[C@H]1[C@H]2CN[C@@]12[C@@]1(F)CC1=S	-105.0 ± 0.8  (addition)

Reactions of CCC1C/C(=C(/F)C#CCl)O1
CCC1C=C(C(F)=C=CCl)O1	1.6 ± 0.8  ([1,5] hydrogen shift)
CC[C@]12C[C@@]1(C(F)=C=CCl)O2	31.6 ± 0.8

Reactions of C=C1NCC1(C)C(=O)Cl
C=NC(=C)/C(C)=C(\O)Cl	7.0 ± 0.6
C=C=NC/C(C)=C(\O)Cl	18.2 ± 0.7
C#CNC/C(C)=C(/O)Cl	34.8 ± 0.6
C[C@]12CN=C1C[C@]2(O)Cl	46.3 ± 0.6

Reactions of COC(=O)[C@H](O)[C@@H](C)O
CC=O.CO/C(O)=C\O	47.1 ± 0.4  (loss of acetaldehyde)
CO.C[C@H]1OC(=O)[C@@H]1O	29.4 ± 0.4  (loss of methanol)
CO/C(O)=C(\O)C(C)O	27.9 ± 0.4
COC(=O)/C=C(/C)O.O	-2.3 ± 0.4  (loss of water)
CC(O)C(O)=C=O.CO	53.4 ± 0.4  (loss of methanol)

Reactions of CO[C@H](O)[C@@H](O)CCCl
CO.O=CC(O)CCCl	14.8 ± 0.6  (loss of methanol)
COC(O)/C=C/CCl.O	17.1 ± 0.6  (loss of water)
CO[C@H](O)[C@@H](O)[C@H](C)Cl	-2.9 ± 0.6

Reactions of OC1(C2=CC2)CC=C1F
C=C/C(F)=C(/O)C1=CC1	-16.6 ± 0.7  (ring opening)
OC1=C=CCC(F)=CC1	-34.8 ± 0.6
OC(C/C=C/F)=C1C=C1	2.1 ± 0.6
C/C=C(/F)C(=O)C1=CC1	-19.7 ± 0.6

Reactions of C[C@H](O)[C@H](O)c1ccc(F)cc1
CC=O.O/C=C1/C=CC(F)=CC1	42.9 ± 0.8  (loss of acetaldehyde)
CC(O)C=O.Fc1ccccc1	15.6 ± 0.8
C[C@@H]1Oc2cc(F)ccc2[C@H]1O.[H][H]	23.9 ± 0.9  (loss of hydrogen)

Reactions of O=[N+]([O-])CC(O)CO
C=[N+]([O-])O.O=CCO	29.7 ± 0.6
C=C(O)CO.O=NO	14.6 ± 0.6
O[C@H]1CN(O)O[C@H]1O	-0.2 ± 0.6
O=NOCC(O)CO	1.6 ± 0.6  ([1,2] shift of a group)
O[C@H]1CN(O)O[C@@H]1O	0.5 ± 0.6